Computed barriers and reaction energies (gas phase, electronic energies; reactants and products apart)

reactant: C/C(B[NH2:3])=C/N.O=NC(C=[O:1])=[S:2]
product: C/C(B[NH:3][S:2]/C(=C\[OH:1])N=O)=C/N
bonds: broken N3–H4; formed O1–H4, S2–N3
barrier: 8 ± 2 kcal/mol
reaction energy: -18 ± 2 kcal/mol

reactant: C/C(=C/N)[BH:4]N.O=C[C:1](=[S:2])[N:3]=O
product: C/C(=C/N)[B:4](N)[CH:1](C=O)[S:2][N:3]=O
bonds: broken C1–N3, B4–H5; formed C1–B4, C1–H5, S2–N3
barrier: 21 ± 2 kcal/mol
reaction energy: -44 ± 2 kcal/mol

reactant: N/C=C(/[CH3:3])[BH:4]N.O=NC(C=[O:1])=[S:2]
product: N[BH-:4](C(C=[NH2+])=[CH2:3])[S:2]/C(=C\[OH:1])N=O
bonds: broken C3–H5; formed O1–H5, S2–B4
barrier: 22 ± 2 kcal/mol
reaction energy: -9 ± 2 kcal/mol

reactant: C/C(B[NH2:3])=C/N.O=NC(=S)[CH:2]=[O:1]
product: C/C(B[NH:3][CH:2](C(=S)N=O)[OH:1])=C/N
bonds: broken N3–H4; formed O1–H4, C2–N3
barrier: 40 ± 2 kcal/mol
reaction energy: -15 ± 2 kcal/mol


reactant: N[C:1]1([C:2](=O)[F:3])C[O:4]1
product: N[C:1]1([F:3])C[O:4][C:2]1=O
bonds: broken C1–O4, C2–F3; formed C1–F3, C2–O4
barrier: 37 ± 1 kcal/mol
reaction energy: -10 ± 1 kcal/mol

reactant: O=C(F)[C:2]1([NH2:1])C[O:3]1
product: O=C(F)[C:2](C[OH:3])=[NH:1]
bonds: broken N1–H4, C2–O3; formed O3–H4
barrier: 40 ± 2 kcal/mol
reaction energy: -13 ± 1 kcal/mol

reactant: F[C:3]([C:2]1([NH2:1])C[O:5]1)=[O:4]
product: F[C:3]1([OH:4])[C:2](=[NH:1])C[O:5]1
bonds: broken N1–H6, C2–O5; formed C3–O5, O4–H6
barrier: 43 ± 1 kcal/mol
reaction energy: 7 ± 1 kcal/mol

reactant: N[C:1]1([C:2](F)=[O:3])[CH2:4][O:5]1
product: N[C:1]1=[CH:4][O:5][C:2]1(F)[OH:3]
bonds: broken C1–O5, C4–H6; formed C2–O5, O3–H6
barrier: 79 ± 1 kcal/mol
reaction energy: 19 ± 1 kcal/mol


reactant: COC1(C)C=C(SC)C([SH:1])=[N:2]1
product: COC1(C)C=C(SC)C(=[S:1])[NH:2]1
bonds: broken S1–H3; formed N2–H3
barrier: 31 ± 1 kcal/mol
reaction energy: -14 ± 1 kcal/mol

reactant: CSC1=[CH:3][C:2](C)([O:1]C)N=C1S
product: CSC1=C(S)N=[C:2](C)[CH:3]1[O:1]C
bonds: broken O1–C2; formed O1–C3
barrier: 36 ± 1 kcal/mol
reaction energy: 4 ± 1 kcal/mol

reactant: CO[C:1]1([CH3:2])N=C(S)C(SC)=[CH:3]1
product: CO[C:1]1=NC(S)=C(SC)[CH:3]1[CH3:2]
bonds: broken C1–C2; formed C2–C3
barrier: 36 ± 1 kcal/mol
reaction energy: -11 ± 1 kcal/mol

reactant: CSC1=C[C:3](C)([O:2][CH3:1])N=[C:4]1S
product: CSC1=C[C:3](C)=N[CH:4]1S.[CH2:1]=[O:2]
bonds: broken C1–H5, O2–C3; formed C4–H5
barrier: 45 ± 1 kcal/mol
reaction energy: 10 ± 1 kcal/mol

reactant: CS[C:4]1=C[C:3](C)([O:2][CH3:1])N=C1S
product: CS[CH:4]1C=[C:3](C)N=C1S.[CH2:1]=[O:2]
bonds: broken C1–H5, O2–C3; formed C4–H5
barrier: 49 ± 1 kcal/mol
reaction energy: 13 ± 1 kcal/mol


reactant: CC(=C=C(N)CN)C(=[NH:1])[O:2][SiH3:3]
product: CC(=C=C(N)CN)C([NH:1][SiH3:3])=[O:2]
bonds: broken O2–Si3; formed N1–Si3
barrier: 11 ± 1 kcal/mol
reaction energy: -6 ± 1 kcal/mol

reactant: CC(C(=N)O[SiH3])=[C:1]=[C:2](N)C[NH2:3]
product: C/C(C(=N)O[SiH3])=[CH:1]/[C:2]1(N)C[NH:3]1
bonds: broken N3–H4; formed C1–H4, C2–N3
barrier: 50 ± 1 kcal/mol
reaction energy: 5 ± 1 kcal/mol

reactant: CC(C(=N)O[SiH3])=[C:1]=C(CN)[NH2:2]
product: C/C(C(=N)O[SiH3])=[CH:1]/C(CN)=[NH:2]
bonds: broken N2–H3; formed C1–H3
barrier: 60 ± 1 kcal/mol
reaction energy: -11 ± 1 kcal/mol

reactant: CC(=C=C(N)CN)[C:1](=[NH:2])[O:3][SiH3]
product: CC(=C=C(N)CN)[C:1]#[N:2].[SiH3][OH:3]
bonds: broken C1–O3, N2–H4; formed O3–H4
barrier: 64 ± 1 kcal/mol
reaction energy: 11 ± 1 kcal/mol


reactant: C1S[CH:2]([CH2:3][NH2:4])C1=[CH2:1]
product: C1S[CH:2]=C1[CH3:1].[CH2:3]=[NH:4]
bonds: broken C2–C3, N4–H5; formed C1–H5
barrier: 52 ± 1 kcal/mol
reaction energy: 23 ± 1 kcal/mol

reactant: C=[C:1]1[CH2:2][S:3][CH:4]1CN
product: C=[C:1]=[CH:4]CN.[CH2:2]=[S:3]
bonds: broken C1–C2, S3–C4
barrier: 62 ± 1 kcal/mol
reaction energy: 42 ± 1 kcal/mol

reactant: C=[C:1]1[CH2:2][S:3][CH:4]1CN
product: C=[C:1]=[CH2:2].NC[CH:4]=[S:3]
bonds: broken C1–C4, C2–S3
barrier: 65 ± 1 kcal/mol
reaction energy: 38 ± 1 kcal/mol

reactant: C=[C:1]1CS[CH:2]1[CH2:3][NH2:4]
product: C=[C:1]1CS[CH:2]([NH2:4])[CH2:3]1
bonds: broken C1–C2, C3–N4; formed C1–C3, C2–N4
barrier: 113 ± 1 kcal/mol
reaction energy: -18 ± 1 kcal/mol


reactant: BrC1=[CH:1]CC[NH:2]1.O=C[C:3](O)([OH:4])[SH:5]
product: BrC1=[N:2]CC[CH2:1]1.O=C[C:3](O)=[O:4].[SH2:5]
bonds: broken N2–H6, C3–S5, O4–H7; formed C1–H7, H6–S5
barrier: 19 ± 1 kcal/mol
reaction energy: -9 ± 1 kcal/mol


reactant: C=[C:1]=C1P(OC)[CH:3]([NH2:4])[O:2]1
product: C=[CH:1]C(P(OC)[CH:3]=[NH:4])=[O:2]
bonds: broken O2–C3, N4–H5; formed C1–H5
barrier: 32 ± 1 kcal/mol
reaction energy: -25 ± 1 kcal/mol

reactant: C=C=[C:1]1[O:2][CH:3](N)[P:4]1OC
product: C=C=[C:1]=[O:2].CO/[P:4]=[CH:3]/N
bonds: broken C1–P4, O2–C3
barrier: 34 ± 1 kcal/mol
reaction energy: 20 ± 1 kcal/mol

reactant: C=C=[C:1]1[O:2][CH:3](N)[P:4]1OC
product: C=C=[C:1]=[P:4]OC.N[CH:3]=[O:2]
bonds: broken C1–O2, C3–P4
barrier: 38 ± 1 kcal/mol
reaction energy: -3 ± 1 kcal/mol

reactant: C=C=C1O[CH:1]([NH2:2])[P:3]1OC
product: C=C=C(O[CH:1]=[NH:2])[PH:3]OC
bonds: broken C1–P3, N2–H4; formed P3–H4
barrier: 45 ± 1 kcal/mol
reaction energy: -1 ± 1 kcal/mol

reactant: C=[C:1]=C1O[CH:2]([NH2:3])[P:4]1OC
product: C=[CH:1]/C(O[CH:2]=[NH:3])=[P:4]/OC
bonds: broken C2–P4, N3–H5; formed C1–H5
barrier: 53 ± 1 kcal/mol
reaction energy: -18 ± 1 kcal/mol


reactant: CC1=C(C)[C@H:1]2C[C@H:2]2S1
product: CC1=[CH:1]C[CH:2]=[S+][C-]1C
bonds: broken C1–C2
barrier: 22 ± 1 kcal/mol
reaction energy: 20 ± 1 kcal/mol

reactant: CC1=C(C)[S:4][C@H:3]2[C@@H:1]1[CH2:2]2
product: CC(/C(C)=[CH:1]\[CH:3]=[CH2:2])=[S:4]
bonds: broken C1–C2, C3–S4
barrier: 50 ± 2 kcal/mol
reaction energy: 10 ± 1 kcal/mol

reactant: CC1=C(C)[C@H:1]2[CH2:2][C@H:3]2S1
product: CC1=C(C)[C:1](=[CH2:2])[CH2:3]S1
bonds: broken C1–H4, C2–C3; formed C3–H4
barrier: 63 ± 1 kcal/mol
reaction energy: -11 ± 1 kcal/mol

reactant: CC1=[C:1](C)[C@H]2[CH2:2][C@H:3]2[S:4]1
product: CC([CH:1](C)C1[CH:2]=[CH:3]1)=[S:4]
bonds: broken C2–H5, C3–S4; formed C1–H5
barrier: 87 ± 2 kcal/mol
reaction energy: 46 ± 1 kcal/mol